Computed reactions, easiest found (electronic energies, gas phase; reactants and products apart; machine-learned potential, ±0.6 kcal/mol)

reaction, reaction energy, barrier (kcal/mol)
C=COC.N=CC[SiH3] -> COC(C)N/C=C/[SiH3] | -23.1 | 35.4
C=COC.N=CC[SiH3] -> C=C.CO[SiH2]CC=N | -33.1 | 53.3
C=COC.N=CC[SiH3] -> COCC/N=C\C[SiH3] | -14.5 | 56.2
C=COC.N=CC[SiH3] -> CNC(C[SiH3])CC=O | -27.8 | 72.1
C=COC.N=CC[SiH3] -> CO[C@H]1CN[C@H]1C[SiH3] | -6.1 | 77.6